Computed reactions, easiest found (electronic energies, gas phase; products apart; closed-shell steps only; ±0.7 kcal/mol)

Start: CCC(=O)C/C(C=O)=N\C

| product | reaction energy (kcal/mol) | barrier (kcal/mol) |
|---|---|---|
| C=NC(=C)C=O.CCC=O | +31.1 | 63.6 |
| C=C(C=O)NC.CC=C=O | +27.6 | 71.2 |
| C/N=C(\C)C=O.CC=C=O | +28.6 | 86.8 |